Hydrogen shift, carried by another molecule: 4 computed examples (gas phase, electronic energies; reactants and products apart; closed-shell steps only; from a machine-learned potential, ±0.03 eV)

barrier, reaction energy in eV
C#[N+][O-].ClCBr | ClCBr.[C-]#[N+]O | 3.06 | 0.64
C#[N+][O-].FC(F)(F)CCl | FC(F)(F)CCl.[C-]#[N+]O | 3.16 | 0.64
CC1C=NC1.O=C1NN2CN12 | CC1C=NC1.OC1=NN2CN12 | 0.87 | 0.69
COCCCl.Oc1ccccc1 | COCCCl.O=C1C=CC=CC1 | 1.86 | 0.82